Computed reactant, transition state and product (electronic energies, gas phase; machine-learned potential, ±0.6 kcal/mol)

C/C=C(/F)C(=S)C(C)Br → C=C/C(F)=C(\S)C(C)Br ([1,5] hydrogen shift)

Reactant (Å):
C -2.13 0.09 1.98
C -2.03 -0.47 0.60
C -1.00 -0.40 -0.25
F -1.16 -1.02 -1.45
C 0.32 0.21 -0.10
S 0.65 1.31 1.06
C 1.36 -0.23 -1.09
C 2.61 0.61 -1.18
Br 1.85 -2.07 -0.56
H -1.23 -0.12 2.56
H -2.24 1.17 1.96
H -2.99 -0.34 2.49
H -2.88 -1.02 0.21
H 0.90 -0.37 -2.07
H 3.28 0.19 -1.93
H 2.34 1.62 -1.47
H 3.13 0.65 -0.23

Transition state (Å), 27 kcal/mol above it:
C 1.68 -0.18 -2.31
C 2.02 0.31 -1.04
C 1.09 0.64 -0.05
F 1.63 1.17 1.08
C -0.18 0.10 0.05
S -0.93 -0.70 -1.24
C -0.81 0.05 1.42
C -2.32 0.08 1.44
Br -0.19 -1.60 2.30
H 0.54 -0.91 -1.93
H 0.97 0.37 -2.91
H 2.48 -0.65 -2.87
H 3.04 0.26 -0.69
H -0.39 0.84 2.04
H -2.74 -0.76 0.89
H -2.67 1.01 0.96
H -2.68 0.06 2.46

Product (Å), at 4 kcal/mol:
C 1.75 0.40 -2.42
C 2.07 0.35 -1.12
C 1.15 0.32 0.01
F 1.72 0.90 1.09
C -0.06 -0.23 0.17
S -0.91 -1.16 -1.06
C -0.78 -0.09 1.48
C -2.26 0.20 1.35
Br -0.54 -1.76 2.51
H 0.19 -1.57 -1.71
H 0.73 0.43 -2.76
H 2.53 0.45 -3.17
H 3.11 0.38 -0.83
H -0.29 0.65 2.08
H -2.78 -0.60 0.83
H -2.40 1.13 0.80
H -2.70 0.31 2.34

Changing bonds at start, saddle and product (Å; atoms numbered as listed): C1-H10 1.09, 1.41, 2.61; S6-H10 2.80, 1.63, 1.34